Easiest reactions found, calculated (electronic energies, gas phase; from a machine-learned potential)

From C1OC2NB12
- N=CB1CO1: energy change -56 ± 1 kcal/mol, barrier 10 ± 1 kcal/mol
- C=BNC=O: energy change -69 ± 1 kcal/mol, barrier 20 ± 1 kcal/mol
- [B+]1CO[CH-]N1: energy change -4 ± 2 kcal/mol, barrier 33 ± 2 kcal/mol